Isomers by computed energy, kcal/mol (electronic energies, gas phase; best shapes found; from a machine-learned potential)

C/C=C(C)\C=N\C < CC=C=CN(C)C < C=C/[C-]=C\[NH+](C)C
0.0, 26.9 ± 0.5, 74.6 ± 0.5

CC1CP/C(=C\O)O1 < CC1(C)OC1(P)C=O < C=C(C)O/C(P)=C/O
0.0, 15.4 ± 0.6, 19.1 ± 0.6

CC(C[SiH3])/N=C1\COB1ON < CC(C[SiH3])/N=C\COB1NO1 < CC(C[SiH3])/N=C1\CO[B-]12[NH2+]O2 < CC(C[SiH3])/[NH+]=C1\CO[B-]12NO2
0.0, 0.9 ± 0.8, 6.9 ± 0.8, 23.9 ± 0.8

S=C/C=C\COc1ccccc1 < SC=C=CCOc1ccccc1 < S/C=C1/[C@@H]2C=C[C@H]3C(=C2)OC[C@@H]13
0.0, 15.6 ± 0.8, 38.4 ± 0.8

C[C@H](C#N)C=C=N[C@@H](C)C=N < C#CN(N=C=CC)C(C)C=N < CC=C=NN1[C][C@@H]2N[C@@H]2[C@@H]1C
0.0, 65.7 ± 0.8, 72.0 ± 0.8

CC(C)C1C[SiH2]C1=P < CC(C)/C=C/C(=[SiH2])P < CC(C)[C@@H]1[C@H]2[SiH2][C@]21P < CC(C)[C@@H]1C(=[SiH2])[C@H]1P
0.0, 17.9 ± 0.6, 21.0 ± 0.6, 34.7 ± 0.6

CC1(C)C(=N)CCC(O)=C1F < CC1(C)C(N)=CCC(O)=C1F < CC/C(O)=C(/F)C(C)(C)C#N < CCC(=N)C(C)(C)C(F)=C=O
0.0, 1.6 ± 0.8, 7.1 ± 0.8, 31.7 ± 0.8

CC(=O)CC=C=CCO < O=CCCC=C=CCO < OCC=C=C/C=C/CO < OCC=C=CCC1CO1 < C(=C\[C@@H]1CO1)/C[C@H]1CO1
0.0, 6.3 ± 0.4, 15.1 ± 0.4, 26.7 ± 0.4, 27.4 ± 0.4

C=C/C(=C\[SiH3])C1C=CC=CC1=O < [SiH3]C=C=CCOc1ccccc1 < [SiH3]/C=C1/[C@@H]2C=C[C@H]3C(=C2)OC[C@@H]13
0.0, 1.0 ± 0.8, 28.8 ± 0.9

CB(N)[Si](C)(C)P(C)C#N < CB1NC(=N)P(C)[Si]1(C)C < CP=C=N[Si](C)(C)B(C)N
0.0, 4.3 ± 0.7, 10.1 ± 0.7